Ring closure (ring of 4), calculated (gas phase, electronic energies; closed-shell steps only; machine-learned potential, ±0.6 kcal/mol)

barrier, reaction energy in kcal/mol
CCC#CNN | CCC1=[C-]N[NH2+]1 | 58 | 54
C=C(CCl)C(=N)CP | PCC1=C(CCl)CN1 | 48 | 16
C=C(N=C=S)C(C)C | CC(C)C1=NC(=S)C1 | 48 | 21
C=N/C(N)=C(\C)F | CC1(F)CN=C1N | 32 | -4
C=N/C(C)=C(/NC)C(=C)F | C=C(F)C1(NC)CN=C1C | 29 | 0
CS/C(=C/CO)N=O | CSC1=NOC1CO | 29 | -11
C=C(C)C(=C)N(C)C(C)O | CC1=C(N(C)C(C)O)CC1 | 44 | 7
C=C1OCNSC1=C | C1NSC2=C(CC2)O1 | 40 | 5
C=NC(C)=C(CC)CC | CCC1(CC)CN=C1C | 40 | -2
B/C(CC)=N\N | CCC1=N[NH2+][BH2-]1 | 5 | -16
C=C(C)/C(C)=C(/CN)OCC | CCOC1(CN)CC(C)=C1C | 42 | -2
C=CC(=C)C(=C)C=O | C=C(C=O)C1=CCC1 | 43 | 5